Loss of methanethiol: 6 computed examples (gas phase, electronic energies; products apart; closed-shell steps only; machine-learned potential)

barrier, reaction energy in kJ/mol
CCN(C)COC(C)(O)SC>>CCN(C)COC(C)=O.CS  139 ± 3  -20 ± 3
CSC1(O)OC=C1C>>CC1=COC1=O.CS  187 ± 2  24 ± 2
CSNC1=C(C)CC1>>C=C1CCC1=N.CS  201 ± 9  48 ± 2
CN(P(C)CS)C(C)(O)CO>>CN1P(C)OCC1(C)O.CS  256 ± 3  -18 ± 3
CSC(C)(C)C(S)C=O>>CC(C)=C(S)C=O.CS  279 ± 3  67 ± 3
CS[C@H](C)[C@H](C)[C@@H](O)[SiH3]>>C=C[C@H](C)[C@@H](O)[SiH3].CS  308 ± 3  105 ± 3